Isomers, calculated energies in eV (gas phase, electronic energies; best shapes found; from a machine-learned potential, ±0.02 eV)

isomer,energy
CN=C=CCC=N,0.00
CN1[C]C[C@H]2N[C@H]21,1.17
C#CN(C)C1CN1,1.50
C#CN(C)/C=[NH+]\[CH2-],2.48